Calculated barriers (electronic energies, gas phase; machine-learned potential, ±1.5 kJ/mol)

C=C=C[CH:1]([OH:2])[CH2:3]C(C)=[CH2:4]>>C=C=C[CH:1]=[O:2].CC(=[CH2:3])[CH3:4]
broken C1–C3, O2–H5; formed C4–H5
Ea = 176 kJ/mol

C=C(C)[CH2:3]C(O)[CH:2]=[C:1]=C>>C=C(C)[C@H:3]1[C@H](O)[C@@H:2]1[CH:1]=C
broken C3–H4; formed C1–H4, C2–C3
Ea = 221 kJ/mol

C=C(C)C[CH:2](C=C=[CH2:1])[OH:3]>>C=C(C)C/[CH:2]=C/C#[CH:1].[OH2:3]
broken C1–H4, C2–O3; formed O3–H4
Ea = 301 kJ/mol

C=C=CC(C[C:2](C)=[CH2:3])[OH:1]>>C=C=C[C@@H]1C[C@@H:2](C)[CH2:3][O:1]1
broken O1–H4; formed O1–C3, C2–H4
Ea = 332 kJ/mol

C=C=[CH:1][CH:2](CC(=C)C)[OH:3]>>C=C(C)C[CH:2]=[O:3].C=C=[CH2:1]
broken C1–C2, O3–H4; formed C1–H4
Ea = 345 kJ/mol